Computed reactions and their energies (electronic energies, gas phase; reactants and products apart; closed-shell steps only; from a machine-learned potential, ±0.7 kcal/mol)

CCN(NC)C(C)N

| product | reaction energy (kcal/mol) | kind |
|---|---|---|
| CC=N.CCNNC | 18.8 |  |
| C=N.CCNC(C)N | -1.9 |  |
| C=CN(CC)NC.N | 14.8 | loss of ammonia |

C#C/C=C\F.CC(C)N(C)N

| product | reaction energy (kcal/mol) | kind |
|---|---|---|
| CC1CC/C(=C\[CH-]F)[N+]1(C)N | -1.4 |  |

N[C@]1(CF)C[C@@H]2C[C@@]1(O)O2

| product | reaction energy (kcal/mol) | kind |
|---|---|---|
| C=CCC(N)(CF)C(=O)O | -22.8 |  |
| N[C@]1(CF)C[C@@H](O)CC1=O | -22.3 |  |
| C=C(O)C(N)(CF)CC=O | -6.3 |  |
| N[C@H](CF)C[C@@H]1CC(=O)O1 | -17.6 |  |

C=C[C@](C)(CO)C[C@@H]1CS1

| product | reaction energy (kcal/mol) | kind |
|---|---|---|
| C/C=C(/C)CC1CS1.C=O | 18.9 | loss of formaldehyde |
| C=CC(C)(/C=C/CS)CO | 4.8 |  |
| C=CC(C)(CO)C/C=C\S | 3.8 |  |
| C=CC(C)(CO)CC(=C)S | 4.2 |  |
| C/C=C(/C)CO.C=C1CS1 | 32.5 |  |
| C[C@@]1(C[C@@H]2CS2)CCOC1 | -7.6 |  |
| C=C[C@@H](C)C[C@@H]1CS1.C=O | 22.1 | loss of formaldehyde |